Computed reactions and their energies (gas phase, electronic energies; reactants and products apart; from a machine-learned potential, ±0.03 eV)

reactant: CO[C@@H:1]1[S:2][C@@H:3](C)[C@@H:4]1C
product: CO/[CH:1]=[CH:4]\C.C[CH:3]=[S:2]
bonds: broken C1-S2, C3-C4
reaction energy: 1.26 eV

reactant: CO[C@H]1[C@@H](C)[C@H:2]([CH3:3])[S:1]1
product: CO[C@@H]([C@@H](C)[CH:2]=[CH2:3])[SH:1]
bonds: broken S1-C2, C3-H4; formed S1-H4
reaction energy: 0.30 eV

reactant: F[C:3]1=[N:4]CNO1.NC(=[CH2:1])[OH:2]
product: NC([CH2:1][C:3]1(F)ONC[NH:4]1)=[O:2]
bonds: broken O2-H5; formed C1-C3, H5-N4
reaction energy: -2.02 eV

reactant: C=C(N)[OH:1].F[C:2]1=[N:3]CNO1
product: C=C(N)[O:1][C:2]1(F)ONC[NH:3]1
bonds: broken O1-H4; formed O1-C2, H4-N3
reaction energy: -0.71 eV

reactant: C=C(N)[OH:1].F[C:2]1=NCN[O:3]1
product: C=C(N)[O:1]/[C:2](F)=N\CN[OH:3]
bonds: broken O1-H4, C2-O3; formed O1-C2, H4-O3
reaction energy: -0.10 eV